Computed barriers for different R in [R]CC(=O)N=C ([1,3] hydrogen shift) (electronic energies, gas phase; closed-shell steps only; lowest routes found; from a machine-learned potential, ±0.6 kcal/mol)

R = methylsulfonyl: C=NC(=O)CS(C)(=O)=O → C=[NH+]C(=O)C=S(C)(=O)[O-]

barrier, kcal/mol
C=NC(=O)CN(C)C → C=[NH+]/C([O-])=C/N(C)C: 55.6
C=NC(=O)C[Si](C)(C)C → C=[NH+]/C([O-])=C/[Si](C)(C)C: 60.2
C=NC(=O)CC1CO1 → C=[NH+]/C([O-])=C/C1CO1: 61.8
C=NC(=O)CS(C)(=O)=O → C=[NH+]C(=O)C=S(C)(=O)[O-]: 62.6
C=NC(=O)CB(O)O → C=[NH+]C(=O)C=[B-](O)O: 61.9
C=NC(=O)Cc1cccs1 → C=[NH+]/C([O-])=C/c1cccs1: 63.7